Isomers by computed energy, eV (gas phase, electronic energies; best shapes found; from a machine-learned potential)

C=C(/C=C(\C)SSC)CC < C=C(CC)CC(=C)SSC < C=C(SSC)[C@@H]1C[C@H]1CC
0.00, 0.09 ± 0.03, 0.37 ± 0.03

C/C(=C/CCl)C(N)=O < C/C(=C\CCl)C(N)=O < C=C/C(Cl)=C(\N)OC < COC(N)=C=CCCl < CO/C(N)=C1/CC1Cl
0.00, 0.03 ± 0.02, 1.61 ± 0.02, 2.23 ± 0.02, 2.26 ± 0.02

CO[C@@]1(F)CC[C@H](O)C1 < COC(C)(F)CCC=O < CCC(F)(CC=O)OC < CO[C@@H]1CC[C@H](O)[C@@H]1F
0.00, 0.19 ± 0.03, 0.30 ± 0.03, 0.52 ± 0.03

C=C(C)CC(F)=S < C=C1SCC1(C)F < C=C(F)C1(C)CS1 < C=C(C)C1(F)CS1 < CC1=C(CF)SC1 < C[C@@]12CS[C@]1(F)C2 < CC1(CS)C=C1F
0.00, 0.03 ± 0.02, 0.17 ± 0.02, 0.23 ± 0.02, 0.32 ± 0.02, 0.78 ± 0.02, 2.00 ± 0.02

CC(=O)C/C(O)=C(\C)[SiH3] < C=C(O)C(C)([SiH3])C(C)=O < C[C@]1(O)CC(=O)[C@@]1(C)[SiH3]
0.00, 0.08 ± 0.03, 0.21 ± 0.03

C#CC(/C=C\C=N)=C/C < C#C/C(C=C=CN)=C/C < C#C/C=C(/C#C)C(C)N < C#CC1(CC)C=C1C=N
0.00, 0.69 ± 0.03, 0.78 ± 0.03, 1.43 ± 0.03

CCC1=COC(=O)CCC1 < CCC1=COCC(=O)CC1 < CCC1=COC(O)C=CC1 < CCC1=CO[C@@H]2O[C@@H]2CC1
0.00, 0.65 ± 0.02, 1.10 ± 0.02, 1.60 ± 0.02

C[Si@@]1(N)O[C@H](N)[C@@H](Cl)O1 < C[Si@@](N)(O)[C@@](N)(Cl)C=O < C[Si@@](N)(O)O[C@H](Cl)[C]N < C[Si@@](N)(O)[C@]1(N)O[C@@H]1Cl
0.00, 1.18 ± 0.03, 1.54 ± 0.03, 2.02 ± 0.03

C=C1CN=C(/N=C/C)C1=O < C=C/N=C1\NCC(=C)C1=O < C=C1CN=C(N2CC2)C1=O < CC1=CN=C(N2CC2)C1=O < C=C1C=[NH+]C(N2CC2)=C1[O-]
0.00, 0.23 ± 0.03, 0.74 ± 0.03, 0.86 ± 0.03, 1.78 ± 0.09

CC/C(C)=C(\C)C(=O)F < C=C(CC)/C(C)=C(\O)F < C/C(=C(/O)F)C1(C)CC1
0.00, 1.01 ± 0.03, 1.27 ± 0.03